Easiest reactions found, calculated (gas phase, no zero-point energy; reactants and products apart; closed-shell steps only; machine-learned potential)

Start: CO[C@@]1(F)C[C@@]1(C)C=N

| product | barrier (kcal/mol) | reaction energy (kcal/mol) |
|---|---|---|
| CO/C(CF)=C(/C)C=N | 67 ± 2 | -3 ± 1 |
| COC1=CC1(C)C=N.F | 70 ± 1 | 38 ± 1 |
| CC1(C=N)CC1=O.CF | 86 ± 1 | 22 ± 1 |

Start: CC1=C(N2NO2)N1.S=CC#CCl

| product | barrier (kcal/mol) | reaction energy (kcal/mol) |
|---|---|---|
| CC1=N[C@@]1([C@H](S)C#CCl)N1NO1 | -4 ± 1 | -65 ± 1 |
| C[C@@]1([C@H](S)C#CCl)N=C1N1NO1 | -1 ± 1 | -55 ± 1 |